Computed reactions, easiest found (gas phase, no zero-point energy; reactants and products apart; closed-shell steps only)

{"reactant": "C=C1OCSC1=S", "reactions_kcal_mol": [{"product": "Cc1oc[s+]c1[S-]", "barrier": 75.1, "reaction_energy": 10.5, "error": 0.5, "type": "[1,4] hydrogen shift"}, {"product": "CC(=C=S)OC=S", "barrier": 87.5, "reaction_energy": 24.5, "error": 2.1}]}

{"reactant": "CSCC(C)SN", "reactions_kcal_mol": [{"product": "C/C=C\\SC.NS", "barrier": 59.2, "reaction_energy": 25.3, "error": 0.5}, {"product": "CSCC(C)=S.N", "barrier": 59.6, "reaction_energy": 5.6, "error": 0.5, "type": "loss of ammonia"}, {"product": "C=C(C)SN.CS", "barrier": 71.0, "reaction_energy": 21.5, "error": 0.5, "type": "loss of methanethiol"}, {"product": "C=S.CC(C)SN", "barrier": 76.6, "reaction_energy": 26.1, "error": 2.1}, {"product": "CSCSC(C)N", "barrier": 94.8, "reaction_energy": -2.4, "error": 0.5}]}

{"reactant": "S=C(S)C1OCCC=C1Cl", "reactions_kcal_mol": [{"product": "ClC1=COCCC1.S=C=S", "barrier": 37.1, "reaction_energy": -8.1, "error": 0.7}, {"product": "SC1(S)[C@@H]2OCC=C[C@@]21Cl", "barrier": 45.2, "reaction_energy": 21.6, "error": 0.7}, {"product": "O=CC/C=C(/Cl)C=C(S)S", "barrier": 48.9, "reaction_energy": 5.1, "error": 0.7}, {"product": "C=C/C=C(/Cl)C(O)C(=S)S", "barrier": 77.9, "reaction_energy": 7.1, "error": 0.7}, {"product": "Cl.S=C(S)C1=C=CCCO1", "barrier": 86.3, "reaction_energy": 49.6, "error": 0.7, "type": "loss of hydrogen chloride"}]}

{"reactant": "C=CCONC(C=C)N=C", "reactions_kcal_mol": [{"product": "C=CC(=N)N=C.C=CCO", "barrier": 58.8, "reaction_energy": -27.7, "error": 0.7}, {"product": "C#C.C=CCON/C=N\\C", "barrier": 72.0, "reaction_energy": 37.3, "error": 0.7, "type": "loss of acetylene"}]}

{"reactant": "S=C1CN2CC1NCN2", "reactions_kcal_mol": [{"product": "S[C@@]12CN3C[C@@H]1N2CN3", "barrier": 41.1, "reaction_energy": 10.3, "error": 0.6}, {"product": "C=[N+]1CC([S-])=CNCN1", "barrier": 46.8, "reaction_energy": 37.8, "error": 2.1, "type": "ring opening"}, {"product": "N=CNN1CC=C(S)C1", "barrier": 50.3, "reaction_energy": -3.6, "error": 0.6}, {"product": "NCNC1CN=CC1=S", "barrier": 51.8, "reaction_energy": -22.6, "error": 0.6}, {"product": "C=NC1CN(N)CC1=S", "barrier": 65.3, "reaction_energy": 6.3, "error": 0.6}, {"product": "S=C1CN2[CH-]C1NC[NH2+]2", "barrier": 68.1, "reaction_energy": 63.2, "error": 0.6, "type": "hydrogen shift"}, {"product": "NCNN1C=CC(=S)C1", "barrier": 68.8, "reaction_energy": -7.8, "error": 0.6}, {"product": "C=NN1CC(=S)C(N)C1", "barrier": 69.1, "reaction_energy": -2.1, "error": 0.6}]}

{"reactant": "CNSN=S.OCC1(Cl)CO1", "reactions_kcal_mol": [{"product": "CNSN1SOCC1(Cl)CO", "barrier": 35.6, "reaction_energy": -30.6, "error": 2.1}, {"product": "CNSNSOCC1(Cl)CO1", "barrier": 45.2, "reaction_energy": -15.1, "error": 0.8, "type": "addition"}, {"product": "CN(SN=S)C(Cl)(CO)CO", "barrier": 51.1, "reaction_energy": -26.4, "error": 0.8}]}